Lowest calculated barriers found (electronic energies, gas phase; relative to the pair in contact; products in contact; closed-shell steps only; ±2 kJ/mol)

# O=C(O)C1C=CCC1.[O-]O

| product | barrier (kJ/mol) | reaction energy (kJ/mol) | kind |
|---|---|---|---|
| O=C(O)C1C=C[CH-]C1.OO | 45 | 16 | hydrogen transfer between molecules |
| C#CCC/C=C(\[O-])O.OO | 155 | 54 |  |

* * *

# C#CC1C=CCC1.[Br-]

| product | barrier (kJ/mol) | reaction energy (kJ/mol) | kind |
|---|---|---|---|
| [CH-]=C=C/C=C\CCBr | 248 | 180 |  |
| [CH-]=C=CCC/C=C/Br | 326 | 266 |  |

* * *

# FC(F)C1C=CCC1.[Br-]

| product | barrier (kJ/mol) | reaction energy (kJ/mol) | kind |
|---|---|---|---|
| F/C=C/CC/C=C\Br.[F-] | 374 | 221 |  |
| C1=CCC=C1.FCF.[Br-] | 446 | 83 |  |

* * *

# BrC1C=CCC1.[BH4-]

| product | barrier (kJ/mol) | reaction energy (kJ/mol) | kind |
|---|---|---|---|
| B.C1=CCCC1.[Br-] | 57 | -64 | loss of bromide |